Isomers by computed energy, kcal/mol (electronic energies, gas phase; best shapes found; ±0.5 kcal/mol)

CN1N=C(Br)C1=O  0.0
C/N=N/C(Br)=C=O  4.3
C=NNC(Br)=C=O  9.7
CN(Br)N=C=C=O  32.8

C=C/C=C\C(=C)[SiH3]  0.0
C=C=C/C=C(\C)[SiH3]  10.1
C=C=C/C=C\C[SiH3]  10.7
C#C/C=C\C(C)[SiH3]  12.7
C=C([SiH3])C1C=C1C  30.2